Computed reactions, easiest found (gas phase, electronic energies; products apart; closed-shell steps only)

reactant: CS(=O)(=O)C(O)(O)Cc1ccc(C#N)cc1
product: C=S(=O)(O)C(O)(O)Cc1ccc(C#N)cc1
barrier: 2.86 ± 0.05 eV
reaction energy: 2.09 ± 0.05 eV


reactant: Nc1ccc(C(O)(O)CC2CCC2)cc1
product: C=C.C=CCC(O)(O)c1ccc(N)cc1
barrier: 2.92 ± 0.10 eV
reaction energy: 0.91 ± 0.05 eV